[4+2] cycloaddition, calculated barrier and reaction energy (gas phase, electronic energies; relative to separate molecules; machine-learned potential, ±0.8 kcal/mol)

barrier, reaction energy in kcal/mol
CC(=S)/N=C/Cl.CC/C=C/N=N | CC/C=C/N1NC(Cl)N=C(C)S1 | 8 | -21
CC(=S)/N=C/Cl.CC/C=C/N=N | CC[C@H]1C=NN[C@](C)(/N=C/Cl)S1 | 12 | -35
C=C1CPC1=C.O=C1N=CC1S | O=C1[C@H](S)[C@H]2CC3=C(CP3)CN12 | 13 | -55
C=C1CPC1=C.O=C1N=CC1S | O=C1[C@H](S)[C@H]2CC3=C(CN12)PC3 | 15 | -55
C1=CCCNN=1.N#C/N=C\CCl | ClC[C@H]1N=C=NC2=NNCC[C@H]21 | 16 | -46
C=CC1=CN1.O=CC#CBr | O=CC1=C(Br)CC=C2NC21 | 17 | -82
C=CC1=CN1.O=CC#CBr | C=C[C@]12N[C@H]1OC=C=C2Br | 19 | -46
Cc1ccoc1O.O/C(F)=C\CS | CC1=C[C@H]2O[C@]1(O)[C@](O)(F)[C@H]2CS | 21 | -24
C#CC1(S)CO1.N=NC1=CCO1 | S[C@]1(C2=CNN=C3OC[C@H]23)CO1 | 23 | -76
C=C1CCC1=O.O=C1CC=CP1 | O=C1C[C@H]2CC3=C(CC3)O[C@H]2P1 | 28 | -18
C#CC(=C)Br.CC1N=C1C=O | C[C@H]1N=C1[C@H]1CC(Br)=C=CO1 | 30 | -7
C/C(S)=C\C#N.CC1=C(F)C1F | C[C@]12[C@@H](F)[C@@]1(F)N=C=C[C@]2(C)S | 43 | 4